Substitution at oxygen, calculated reaction energy and barrier (electronic energies, gas phase; relative to the pair in contact; products in contact; closed-shell steps only; from a machine-learned potential, ±3 kJ/mol)

reaction energy, barrier in kJ/mol
COS(=O)(=O)OC.[CH2-]C#N>>COCC#N.COS(=O)[O-]  -125  161
COS(=O)(=O)OC[SiH3].C[S-]>>COSC.O=S([O-])OC[SiH3]  -41  181
C=[N+]([O-])[O-].CSCN=C=S>>C=N[O-].CS(=O)CN=C=S  34  220
COS(=O)(=O)OC.[C-]#N>>COC#N.COS(=O)[O-]  -19  238
COS(=O)(=O)OCC(C)C.[NH2-]>>COS(=O)OCC(C)C.N[O-]  116  247
COS(=O)(=O)OC.[Br-]>>COBr.COS(=O)[O-]  228  268
COS(=O)(=O)OCC(F)F.O=N[O-]>>COS(=O)[O-].O=NOOCC(F)F  226  272
COS(=O)(=O)OC.[Cl-]>>COCl.COS(=O)[O-]  228  278
COS(=O)(=O)OC.[C-]#N>>COS(=O)OC.N#C[O-]  -62  313
COS(=O)(=O)OCc1ccco1.[Cl-]>>COS(=O)[O-].ClOCc1ccco1  266  314